Isomers by computed energy, kJ/mol (gas phase, electronic energies; best shapes found; machine-learned potential, ±3 kJ/mol)

| isomer | energy |
|---|---|
| CSSCc1ccc(N)cc1 | 0 |
| NC1=CC=C2CSSCC1C2 | 69 |
| CSSCC1=CCC(=N)C=C1 | 118 |
| CSSCC1=CCC(N)=C=C1 | 302 |

| isomer | energy |
|---|---|
| C[C@@H]1[C@@H](C)C(=N)C[C@H]1C(=O)F | 0 |
| C[C@@H]1[C@@H](C)C(N)=C[C@H]1C(=O)F | 7 |
| CC[C@@H](C)[C@@H](CC#N)C(=O)F | 21 |
| C[C@H]1C(=N)C/C(=C(\O)F)[C@@H]1C | 103 |
| CC[C@@H](C)[C@@H](C=C=N)C(=O)F | 125 |
| C[C@H]1[C@H]2CC(=N[C@@]2(O)F)[C@@H]1C | 253 |

| isomer | energy |
|---|---|
| BN1[C@H](C)C[C@@H]1N | 0 |
| B/C=C\CC(N)N | 123 |
| BCC(N)CC=N | 130 |
| BCC(N)NC=C | 148 |
| N=CC[BH2-]CC=[NH2+] | 148 |
| BC[C@@H]1C[C@H](N)N1 | 164 |

| isomer | energy |
|---|---|
| N=CC=C=CC#CF | 0 |
| C/N=C/C#CC#CF | 22 |
| C=NCC#CC#CF | 34 |
| FC#CC#CC1CN1 | 68 |
| FC=C=C=C=C1CN1 | 74 |
| FC1=C=C=C=CCN1 | 90 |
| FC=C=C=C1C2CN12 | 107 |

| isomer | energy |
|---|---|
| CC(=O)C1(Br)CC1 | 0 |
| CC(O)(Br)C1=CC1 | 153 |
| OC(CBr)C1=CC1 | 171 |

| isomer | energy |
|---|---|
| C[C@@]12C[C@@H](CN1)O[C@@H]2Cl | 0 |
| C[C@@]1([C@H](O)Cl)C=CCN1 | 15 |
| C[C@]12NCC[C@H]1O[C@@H]2Cl | 61 |

| isomer | energy |
|---|---|
| CC1=CC(C)CCN1C | 0 |
| C=CC(C)C/C(C)=N/C | 64 |
| C=C1[CH-]C(C)CC[NH+]1C | 246 |

| isomer | energy |
|---|---|
| CC(=O)CC1=CSC1 | 0 |
| C=C(O)CC(=C)C=S | 30 |
| C=C(O)CC1=CSC1 | 46 |

| isomer | energy |
|---|---|
| CC(=O)CCSSCS(C)(=O)=O | 0 |
| C=C(O)CCSSCS(C)(=O)=O | 55 |
| CC(=O)CCSSC=S(C)(=O)O | 161 |
| C=S(=O)(O)CSSCCC(C)=O | 192 |
| C=S(C)(=O)OSSCCC(C)=O | 234 |
| CC(=O)CCSSS1(C)(=O)CO1 | 270 |

| isomer | energy |
|---|---|
| BC1C=C(C)C=N1 | 0 |
| BC1=NC=C(C)C1 | 4 |
| BC1=CC(C)C=N1 | 10 |
| BC1CC(=C)C=N1 | 39 |